[1,3] shift of a group, calculated reaction energy (gas phase, no zero-point energy; closed-shell steps only; from a machine-learned potential, ±2 kJ/mol)

(reaction energy; kJ/mol)
- O=CSC#CCCBr → S=COC#CCCBr: 93
- CC1=C(S)C1F → CC1=CC1(F)S: 16
- O=C=C1C=CC1P → O=C(P)C1=CC=C1: 109
- C/C=C(/S)OCOC → COCC(C)C(=O)S: -103
- OCO[C@H]1C=C[C@@H](Cl)O1 → OCO[C@@H]1OC=C[C@@H]1Cl: 13
- CN=C=CC(N)OC → CO[C@H](N)[C@H](C)C#N: -138
- C/C=C(\O)C1CNP1O → CC1C(O)=CCNP1O: -67